Calculated start, saddle point and product (electronic energies, gas phase; ±0.3 kcal/mol)

NC(N)F → F.N=CN (loss of hydrogen fluoride)

9
reactant, positions in Å
N 0.93 -0.67 0.53
C 0.00 -0.15 -0.39
N -0.08 1.26 -0.30
F -1.29 -0.74 -0.19
H 0.70 -0.40 1.48
H 0.93 -1.68 0.49
H 0.27 -0.44 -1.41
H -0.32 1.55 0.65
H -0.80 1.61 -0.92

9
transition state, 30.1 kcal/mol above the reactant
N -0.69 1.00 0.29
C 0.12 0.17 -0.34
N -0.13 -1.12 -0.52
F 2.03 -0.64 0.38
H -0.44 1.96 0.37
H -1.42 0.65 0.89
H 0.97 0.59 -0.85
H -0.87 -1.52 0.04
H 0.82 -1.54 -0.39

9
product, -2.5 kcal/mol relative to the reactant
N -1.00 1.21 0.16
C 0.05 0.38 -0.09
N 0.08 -0.89 0.02
F 2.31 -2.08 -0.60
H -0.84 2.20 0.20
H -1.82 0.86 0.62
H 0.94 0.88 -0.45
H -0.79 -1.29 0.36
H 1.47 -1.70 -0.36

Bond lengths, start to saddle to product (Å; atoms in order): C2–F4 1.43, 2.20, 3.38; N3–H9 1.01, 1.04, 1.66; F4–H9 2.51, 1.70, 0.95